Computed activation energies (gas phase, no zero-point energy; relative to separate molecules; closed-shell steps only; machine-learned potential)

From C=NC(=N)Cl.CC(N)/C=C/S
  CC(N)/C=C/SC/N=C(\N)Cl   Ea = 31 ± 3 kJ/mol
  C[C@H](N)[C@H]1CN=C(Cl)N[C@@H]1S   Ea = 60 ± 3 kJ/mol
  C/N=C(\N)Cl.CC(=N)/C=C/S   Ea = 89 ± 3 kJ/mol
  C=N[C@](N)(Cl)S/C=C/[C@H](C)N   Ea = 128 ± 9 kJ/mol
  C=N[C@H](Cl)N[C@@H](S)/C=C(/C)N   Ea = 143 ± 3 kJ/mol

---

From NC(C#CCl)(NF)SO
  NC(F)(C#CCl)NSO   Ea = 114 ± 3 kJ/mol
  N/C(C#CCl)=N\F.OS   Ea = 160 ± 3 kJ/mol
  F.NC(NC#CCl)=S=O   Ea = 173 ± 3 kJ/mol
  N=C(N)C#CCl.[F-].[OH+]=S   Ea = 178 ± 9 kJ/mol
  NC(=C=C(Cl)SO)NF   Ea = 207 ± 3 kJ/mol
  NC(=C=C(Cl)NF)SO   Ea = 216 ± 3 kJ/mol

---

From [O-]CCCC(O)Cl
  OC1CCCO1.[Cl-]   Ea = 22 ± 2 kJ/mol
  OCCC[C-](O)Cl   Ea = 52 ± 2 kJ/mol
  O/C=C\CCO.[Cl-]   Ea = 68 ± 2 kJ/mol
  C1CO1.C=CO.[Cl-]   Ea = 149 ± 2 kJ/mol

---

From COC(Br)SC.N#CB1CO1
  COC(Br)(OB(C)C#N)SC   Ea = 163 ± 3 kJ/mol

---

From [O-]CCCC(Cl)C1CCC1
  OCCCC=C1CCC1.[Cl-]   Ea = 50 ± 3 kJ/mol
  OCC[CH-]C(Cl)C1CCC1   Ea = 107 ± 3 kJ/mol
  OC[CH-]CC(Cl)C1CCC1   Ea = 172 ± 3 kJ/mol
  [CH2-]C[C@H]1COCCC[C@@H]1Cl   Ea = 211 ± 3 kJ/mol
  [CH2-]CC[C@H]1OCCC[C@@H]1Cl   Ea = 224 ± 3 kJ/mol
  [CH2-]CC[C@H]1OCCC[C@H]1Cl   Ea = 233 ± 3 kJ/mol
  O[CH-]CCC(Cl)C1CCC1   Ea = 256 ± 3 kJ/mol

---

From CC(S)N1COCC(=O)C1=O
  CC=S.O=C1COCN=C1O   Ea = 137 ± 3 kJ/mol
  C[C@H]1S[C@]2(O)C(=O)COCN12   Ea = 204 ± 3 kJ/mol
  CC=S.O=C1COCNC1=O   Ea = 214 ± 3 kJ/mol
  C=CS.O=C1COCN=C1O   Ea = 246 ± 3 kJ/mol
  C[C@H]1S[C@]2(O)COCN1C2=O   Ea = 265 ± 3 kJ/mol
  C=C(O)C(=O)N(C=O)C(C)S   Ea = 309 ± 3 kJ/mol
  C.O=C1COCN(C=S)C1=O   Ea = 362 ± 9 kJ/mol

---

From [O-]CCCC(Cl)OC(F)(F)F
  OCCC[C-](Cl)OC(F)(F)F   Ea = 22 ± 3 kJ/mol
  FC(F)(F)OC1CCCO1.[Cl-]   Ea = 33 ± 3 kJ/mol
  OCC/C=C/OC(F)(F)F.[Cl-]   Ea = 60 ± 3 kJ/mol
  ClC1CCCO1.[O-]C(F)(F)F   Ea = 65 ± 3 kJ/mol
  OCC/C=C\Cl.[O-]C(F)(F)F   Ea = 73 ± 3 kJ/mol

---

From CNOC(NN)ON
  CNO/C=N/N.NO   Ea = 237 ± 2 kJ/mol
  C=N.NNC(O)ON   Ea = 248 ± 2 kJ/mol
  CNOC(=O)NN.N   Ea = 355 ± 3 kJ/mol

---

From CC(O)(CN)C1(O)COC1
  C=C(CN)C1(O)COC1.O   Ea = 300 ± 3 kJ/mol
  C/C(=C\N)C1(O)COC1.O   Ea = 324 ± 3 kJ/mol
  CC(=O)CN.OC1COC1   Ea = 370 ± 3 kJ/mol
  C.NCC(=O)C1(O)COC1   Ea = 385 ± 3 kJ/mol

---

From S=NOC(=S)OS
  O=C=S.O=[SH]N=S   Ea = 58 ± 9 kJ/mol
  O=C(ON=S)SS   Ea = 85 ± 2 kJ/mol

---

From O=C1OCC1=S.S=C1N=CCN1
  O=C1OCC1SSC1=NCC=N1   Ea = 29 ± 4 kJ/mol
  S=C1NCC2OC3=C(CO3)SN12   Ea = 65 ± 4 kJ/mol
  O=C=C(CO)SSC1=NCC=N1   Ea = 77 ± 4 kJ/mol
  OC1=C(SN2CC=NC2=S)CO1   Ea = 144 ± 4 kJ/mol

---

From C[C@H]1C[C@](C)(O)N(C)S1
  CNSC(C)CC(C)=O   Ea = 145 ± 3 kJ/mol
  C=N[C@@](C)(O)C[C@H](C)S   Ea = 268 ± 9 kJ/mol
  CNC(C)(O)CC(C)=S   Ea = 278 ± 3 kJ/mol
  CC(=O)N(C)SC(C)C   Ea = 305 ± 3 kJ/mol
  C.CC1CC(=O)N(C)S1   Ea = 323 ± 3 kJ/mol
  C/N=C(\C)CC(C)SO   Ea = 354 ± 9 kJ/mol